Isomers by computed energy, kJ/mol (electronic energies, gas phase; best shapes found; ±1.8 kJ/mol)

| isomer | energy |
|---|---|
| C1=NOCNC1 | 0 |
| C/N=C/C=N\O | 13 |
| CO/N=C\C=N | 38 |
| CN/C=C\N=O | 42 |
| CNC=C=NO | 106 |